[1,2] shift of a group, calculated (electronic energies, gas phase; closed-shell steps only; from a machine-learned potential)

barrier, reaction energy in kcal/mol
C/C=[N+]1\CC2(C)C(N=O)[B-]12C | C/C=[N+]1\CC2(C)C=[N+]([O-])[B-]12C | 15.0 ± 0.8 | -16.5 ± 0.8
O[C@@H]1CNOC[C@H](F)C1 | [O-][NH+]1CC(O)CC(F)C1 | 60.7 ± 2.1 | 12.3 ± 0.6
CS(=O)(=O)CC#C[N+](=O)[O-] | CS(=O)(=O)CC#CON=O | 61.6 ± 0.7 | -9.1 ± 0.7
O=[N+]([O-])CC#Cc1ccc(Cl)cc1 | O=NOCC#Cc1ccc(Cl)cc1 | 62.8 ± 0.9 | 1.2 ± 0.9
O=[N+]([O-])CC#CCO | O=NOCC#CCO | 63.0 ± 0.6 | 1.2 ± 0.6
CCC1(P)COC1 | CCC1=[PH2]COC1 | 63.0 ± 2.1 | 27.9 ± 0.5